Calculated relative energies of isomers, kJ/mol (gas phase, no zero-point energy; best shapes found; from a machine-learned potential, ±3 kJ/mol)

C/C(CBr)=N\CCC#N  0
C/C(CBr)=N/CCC#N  5
C[C@]1(CBr)N=C[C@H]2CN21  78
C=C=NC(C)(CBr)N=C  130
C#CNC(C)(CBr)N=C  191

BOC(S)CCC  0
CCC/C=[O+]/[BH2-]S  54
CCC/C=[O+]\[BH2-]S  63

C=C(P=S)C(C)C  0
CC1=P(=S)CC1C  14
C=CC(C)CP=S  24
C=C1C(C)CP1S  28
CC1CC/C1=P\S  56

CC(CCC=O)(N=O)C(N)=O  0
C[C@H](C(N)=O)[C@@H](CC=O)N=O  4
NC(=O)C(CCC=O)CN=O  12
CC(C/C=C\O)(N=O)C(N)=O  28
CC(CCC=O)(N=O)C(=N)O  47